Easiest reactions found, calculated (electronic energies, gas phase; products apart; ±2 kJ/mol)

[SiH3]CC(=S)OCCl
  C=C(OCCl)S[SiH3]   energy change 5 kJ/mol, activation energy 144 kJ/mol
  C=C=S.[SiH3]OCCl   energy change 44 kJ/mol, activation energy 177 kJ/mol
  O=C(C[SiH3])SCCl   energy change -53 kJ/mol, activation energy 209 kJ/mol
  [SiH3]CC1(Cl)OCS1   energy change 54 kJ/mol, activation energy 214 kJ/mol
  C=O.[SiH3]CC(=S)Cl   energy change 93 kJ/mol, activation energy 220 kJ/mol
  SC1(OCCl)C[SiH2]1   energy change 114 kJ/mol, activation energy 238 kJ/mol
  [SiH3]/C=C(\S)OCCl   energy change 61 kJ/mol, activation energy 242 kJ/mol
  ClCOC1C[SiH2]S1   energy change -63 kJ/mol, activation energy 256 kJ/mol